Calculated start, saddle point and product (gas phase, no zero-point energy; from a machine-learned potential, ±0.02 eV)

C=CCC(O)CCOC=C → C=CCC(O)C=C.CC=O (loss of acetaldehyde)

24
reactant, positions in Å
C 1.648 1.491 -2.989
C 1.113 0.349 -2.552
C 1.477 -0.294 -1.248
C 0.437 -0.023 -0.156
O 0.341 1.371 0.109
C -0.931 -0.611 -0.479
C -1.950 -0.372 0.618
O -1.594 -1.049 1.820
C -0.926 -0.310 2.743
C -0.497 -0.838 3.887
H 1.339 1.939 -3.921
H 2.426 1.993 -2.426
H 0.345 -0.129 -3.148
H 1.582 -1.373 -1.372
H 2.434 0.099 -0.903
H 0.801 -0.465 0.771
H 0.299 1.822 -0.742
H -0.833 -1.686 -0.646
H -1.316 -0.166 -1.401
H -2.056 0.696 0.811
H -2.919 -0.769 0.324
H -0.764 0.730 2.483
H -0.660 -1.878 4.123
H 0.022 -0.212 4.593

24
transition state, 2.15 eV above the reactant
C 1.710 0.796 -3.065
C 1.253 0.004 -2.093
C 1.501 0.249 -0.636
C 0.298 0.907 0.050
O 0.035 2.181 -0.520
C -0.928 0.009 0.067
C -2.052 0.460 0.768
O -2.158 -0.575 2.516
C -1.008 -1.037 2.761
C -0.406 -1.969 1.916
H 1.487 0.600 -4.103
H 2.333 1.652 -2.839
H 0.639 -0.849 -2.361
H 1.727 -0.689 -0.125
H 2.356 0.914 -0.519
H 0.569 1.121 1.087
H -0.036 2.059 -1.472
H -0.487 -0.963 0.846
H -1.131 -0.554 -0.839
H -2.001 1.374 1.338
H -3.038 0.112 0.511
H -0.386 -0.533 3.513
H -1.046 -2.641 1.357
H 0.597 -2.312 2.133

24
product, 0.22 eV relative to the reactant
C 2.064 0.456 -2.604
C 1.334 0.135 -1.535
C 1.352 0.908 -0.253
C 0.114 1.808 -0.100
O 0.080 2.781 -1.133
C -1.163 1.022 -0.049
C -1.923 0.920 1.040
O -2.313 -2.213 2.624
C -1.163 -2.059 2.294
C -0.531 -2.707 1.101
H 2.003 -0.112 -3.521
H 2.753 1.290 -2.579
H 0.658 -0.710 -1.598
H 1.391 0.229 0.602
H 2.235 1.547 -0.220
H 0.214 2.371 0.829
H 0.246 2.328 -1.966
H -0.159 -1.930 0.433
H -1.461 0.525 -0.967
H -1.652 1.426 1.958
H -2.832 0.336 1.050
H -0.500 -1.401 2.885
H -1.249 -3.336 0.583
H 0.328 -3.299 1.421

Bond lengths, start to saddle to product (Å; atoms in order): C6-H18 1.09, 1.32, 3.15; C7-O8 1.42, 2.03, 3.53; C10-H18 4.62, 1.47, 1.09


C=C1CCCC=C=N1 → C=C1CCCC1C#N ([1,3] shift of a group)

17
reactant, positions in Å
C -2.284 1.332 0.590
C -1.375 0.629 -0.077
C -0.878 -0.749 0.283
C 0.627 -0.922 0.615
C 1.644 -0.662 -0.513
C 1.638 0.811 -0.906
C 0.420 1.180 -1.219
N -0.804 1.082 -1.322
H -2.612 2.297 0.235
H -2.708 0.943 1.504
H -1.122 -1.413 -0.552
H -1.452 -1.099 1.143
H 0.749 -1.952 0.958
H 0.876 -0.275 1.459
H 1.421 -1.297 -1.373
H 2.638 -0.934 -0.162
H 2.448 1.489 -0.704

17
transition state, 2.20 eV above the reactant
C -2.195 1.307 0.986
C -1.534 0.510 0.179
C -0.915 -0.832 0.260
C 0.580 -0.876 0.642
C 1.578 -0.660 -0.509
C 1.576 0.741 -1.040
C 0.438 1.187 -1.665
N -0.642 1.403 -2.084
H -2.562 2.272 0.663
H -2.407 1.014 2.015
H -1.059 -1.360 -0.687
H -1.474 -1.398 1.014
H 0.784 -1.866 1.055
H 0.771 -0.153 1.437
H 1.330 -1.356 -1.314
H 2.579 -0.908 -0.161
H 2.376 1.434 -0.831

17
product, -1.87 eV relative to the reactant
C -2.005 1.024 0.269
C -0.844 0.378 0.275
C -0.526 -0.923 0.985
C 0.972 -1.148 0.740
C 1.224 -0.475 -0.607
C 0.404 0.819 -0.477
C 0.126 1.487 -1.744
N -0.096 2.015 -2.748
H -2.142 1.928 -0.307
H -2.852 0.655 0.831
H -1.105 -1.731 0.533
H -0.786 -0.887 2.041
H 1.250 -2.199 0.746
H 1.557 -0.645 1.512
H 0.815 -1.079 -1.419
H 2.274 -0.283 -0.817
H 0.963 1.521 0.148

Changing bonds at start, saddle and product (Å; atoms numbered as listed): C2-N8 1.44, 2.59, 3.52; C2-C6 3.13, 3.35, 1.52